Lowest calculated barriers found (gas phase, electronic energies; relative to separate molecules; closed-shell steps only)

C#CC#CPC.FC12CN1CO2

| product | barrier (kcal/mol) | reaction energy (kcal/mol) | kind |
|---|---|---|---|
| C=C(C#CPC)[C@H]1N2CO[C@@]12F | 62.7 ± 2.2 | -37.4 ± 0.8 | addition |
| C#C/C(=C\PC)[C@H]1O[C@@]2(F)CN12 | 63.4 ± 2.3 | -33.0 ± 0.8 | addition |
| CPC=C=C=C[C@H]1N2CO[C@@]12F | 72.4 ± 0.8 | -25.6 ± 0.8 | addition |